Calculated relative energies of isomers, kJ/mol (electronic energies, gas phase; best shapes found; machine-learned potential)

CC1(C(N)=O)NNCO1  0
C=C(NNCO)C(N)=O  52 ± 3
C[C@@]12NN(CO1)[C@]2(N)O  147 ± 3

C=CN/C(C#N)=C\N  0
N#C/C(=C\C=N)CN  1 ± 2
N#C/C(=C/C=N)CN  3 ± 2
N#CC1(CN)CC=N1  48 ± 2
N#CC1(CN)C=CN1  83 ± 2

CC1(C)CC=CC(O)C1  0
CC(C)(C)C/C=C\C=O  40 ± 2
CC1(C)CC[C@@H]2O[C@@H]2C1  44 ± 2
C=CCC(C)(C)CC=O  57 ± 2

C=C(N)C(=S)CC(C)C  0
C[C@@]1(N)S[C@]12C[C@@H](C)C2  27 ± 3
CC(=N)[C@]1(S)C[C@@H](C)C1  28 ± 3
C=C(N)[C@]1(S)C[C@@H](C)C1  42 ± 3

C/C=C1\S[C@@H](C)C[C@H]1C  0
C/C=C1\SCCCC1C  12 ± 3
C/C=C/C(C)C(=S)CC  82 ± 3
C=CC(=S)C(C)CCC  83 ± 3
C=CCC(C)C(=S)CC  86 ± 3

[O-]NCc1ccc(F)cc1  0
ONCc1[c-]cc(F)cc1  29 ± 3
O[N-]Cc1ccc(F)cc1  45 ± 3